Computed barriers and reaction energies (gas phase, electronic energies; products apart; closed-shell steps only; machine-learned potential)

reactant: CC[C@:1](C)([NH2:2])[C@H:3](N=[S:4])OC
product: CC[C:1](C)=[NH:2].CO/[CH:3]=N/[SH:4]
bonds: broken C1–C3, N2–H5; formed S4–H5
reaction energy: -6.7 ± 2.1 kcal/mol
barrier: 16.0 ± 2.1 kcal/mol

reactant: CC[C@@:1](N)([CH3:2])[C@H:3](N=[S:4])OC
product: CC[C:1](N)=[CH2:2].CO/[CH:3]=N/[SH:4]
bonds: broken C1–C3, C2–H5; formed S4–H5
reaction energy: -2.4 ± 2.1 kcal/mol
barrier: 21.0 ± 2.1 kcal/mol

reactant: CC[C@](C)(N)[C@H:1](N=[S:2])[O:3][CH3:4]
product: CCC(C)(N)/[CH:1]=N/[SH:2].[O:3]=[CH2:4]
bonds: broken C1–O3, C4–H5; formed S2–H5
reaction energy: -4.3 ± 2.1 kcal/mol
barrier: 31.4 ± 2.1 kcal/mol

reactant: CC[C@@](C)([C@@H](OC)[N:2]=[S:3])[NH2:1]
product: CC[C@@]1(C)[C@@H](OC)[NH:2][S:3][NH:1]1
bonds: broken N1–H4; formed N1–S3, N2–H4
reaction energy: -20.6 ± 2.1 kcal/mol
barrier: 34.8 ± 2.1 kcal/mol

reactant: CC[C@](C)(N)[C@H:1](N=[S:2])[O:3][CH3:4]
product: CCC(C)(N)/[CH:1]=N\[SH:2].[O:3]=[CH2:4]
bonds: broken C1–O3, C4–H5; formed S2–H5
reaction energy: -0.9 ± 2.1 kcal/mol
barrier: 39.5 ± 2.1 kcal/mol

reactant: CC[C@](C)(N)[C@H:1](N=[S:2])OC
product: CCC(C)(N)/[C:1](=N\[SH:2])OC
bonds: broken C1–H3; formed S2–H3
reaction energy: -24.4 ± 2.1 kcal/mol
barrier: 49.2 ± 2.1 kcal/mol

* * *

reactant: C[C@H:1]1C=N[C@H:2]1F
product: C/[CH:1]=C\N=[CH:2]\F
bonds: broken C1–C2
reaction energy: -10.9 ± 0.4 kcal/mol
barrier: 32.2 ± 0.4 kcal/mol

reactant: C[C@@H:1]1[C@H](F)N=[CH:2]1
product: C[CH2:1]C(F)[N+]#[C-:2]
bonds: broken C1–C2, C2–H3; formed C1–H3
reaction energy: -6.0 ± 0.4 kcal/mol
barrier: 74.0 ± 0.4 kcal/mol

* * *

reactant: C[C:1]1([CH:2]2[CH2:3][O:4]2)OCCO1
product: C[C:1]1([CH2:3][CH:2]=[O:4])OCCO1
bonds: broken C1–C2, C3–O4; formed C1–C3
reaction energy: -21.0 ± 0.4 kcal/mol
barrier: 61.8 ± 2.0 kcal/mol

reactant: C1C[O:3][C:1](C2CO2)([CH3:2])O1
product: C(C[OH:3])O[C:1](C1CO1)=[CH2:2]
bonds: broken C1–O3, C2–H4; formed O3–H4
reaction energy: 17.1 ± 0.4 kcal/mol
barrier: 69.1 ± 0.4 kcal/mol

reactant: CC1(C2[CH2:1][O:2]2)OCCO1
product: CC1(C2[CH-:1][OH+:2]2)OCCO1
bonds: broken C1–H3; formed O2–H3
reaction energy: 63.4 ± 0.4 kcal/mol
barrier: 72.7 ± 0.4 kcal/mol

reactant: CC1([CH:2]2C[O:3]2)OC[CH2:1]O1
product: C[C@@]12OC[C@@H:1](O1)[C@H:2]2C[OH:3]
bonds: broken C1–H4, C2–O3; formed C1–C2, O3–H4
reaction energy: 0.1 ± 0.4 kcal/mol
barrier: 75.8 ± 2.0 kcal/mol

* * *

reactant: C=NC(C)(N)/C(C)=[C:1](\[OH:2])[CH2:3]C
product: C=NC(C)(N)C(C)=[C:1]=[O:2].C[CH3:3]
bonds: broken C1–C3, O2–H4; formed C3–H4
reaction energy: 20.1 ± 0.8 kcal/mol
barrier: 95.2 ± 0.8 kcal/mol